[1,2] shift of a group, calculated barrier and reaction energy (gas phase, electronic energies; closed-shell steps only; from a machine-learned potential)

(barrier, reaction energy; eV)
O=C1BCOCC1=O>>O=C1COC[BH-]1C#[O+]  0.31 ± 0.02  -1.02 ± 0.02
C[C@H]1C2=CC[C@@H]1O2>>C[C@H]1[C@@H]2[C]O[C@H]1C2  0.56 ± 0.01  -1.15 ± 0.01
CB1N/C(=C/O)C1N=O>>CB1N/C(=C/O)C=[N+]1[O-]  0.57 ± 0.03  -1.98 ± 0.03
CB(C[C@H](F)Cl)[C@@H](C)N>>C[B-](C)(C=[NH2+])CC(F)Cl  0.75 ± 0.03  0.38 ± 0.03
CC1(C)CSSS1>>CC1(C)CSS1=S  1.80 ± 0.09  0.86 ± 0.02
C=NC#CC(F)SCC>>C=N[C]/C(F)=C\SCC  2.46 ± 0.03  0.24 ± 0.03
CC(=O)NC=C=C[N+](=O)[O-]>>CC(=O)NC=C=CON=O  2.49 ± 0.03  0.02 ± 0.03
CC1=NCPCO1>>C=[PH]1CN=C(C)O1  2.54 ± 0.02  0.11 ± 0.02
O=[N+]([O-])C=C=Cc1ccccc1>>O=NOC=C=Cc1ccccc1  2.60 ± 0.04  0.07 ± 0.04
CP(C)C=C=CC#N>>[C-]#[N+]C=C=CP(C)C  2.60 ± 0.02  1.08 ± 0.02
CNN(C#CC#CF)SF>>CN/N=S(/F)C#CC#CF  3.04 ± 0.03  0.67 ± 0.03
CC(C)[C@H](O)C[C@H](O)S>>CC(C)C(O)C[CH-][SH+]O  3.52 ± 0.03  2.06 ± 0.03